Substituent effects on [R]C=CC(C)=O with formonitrile oxide ([3+2] cycloaddition), computed (gas phase, electronic energies; relative to separate molecules; lowest routes found; ±3 kJ/mol)

R = ethyl: C#[N+][O-].CC/C=C/C(C)=O → CC[C@H]1ON=C[C@@H]1C(C)=O

| R | barrier (kJ/mol) | reaction energy (kJ/mol) |
|---|---|---|
| phenyl | 43 | -166 |
| ethyl | 44 | -182 |
| benzyl | 44 | -183 |
| methyl | 45 | -180 |
| methoxy | 52 | -183 |